Easiest computed reactions found for CC(=O)NC1CO1, by partner (gas phase, electronic energies; relative to separate molecules; products in contact; closed-shell steps only; from a machine-learned potential)

| partner | products | barrier (kJ/mol) | reaction energy (kJ/mol) |
|---|---|---|---|
| N,N-dimethylvinylamine | C/C(=N/[C@H]1CO1)O[C@H](C)N(C)C | 130 ± 4 | 8 ± 4 |
| acetic acid | CC(=O)O[C@](C)(O)N[C@H]1CO1 | 54 ± 3 | 11 ± 3 |
| 2-methoxybutadiene | CO/C(C)=C/C[C@H]1O[C@H]1NC(C)=O | 234 ± 4 | -92 ± 4 |
| trimethylamine | C=C([O-])NC(C)=O.C[NH+](C)C | 252 ± 9 | -70 ± 3 |
| phosphine | CC(=O)NC1CO[PH3]1 | 170 ± 2 | -47 ± 2 |